Lowest calculated barriers found (gas phase, electronic energies; products apart; closed-shell steps only)

CN1C=NCCN1C=O

| product | reaction energy (kcal/mol) | barrier (kcal/mol) | kind |
|---|---|---|---|
| CN1C2N=CCN1CO2 | 18.6 ± 0.7 | 66.2 ± 0.6 |  |
| C=N/C=N\CC/N=C\O | 6.0 ± 0.6 | 70.6 ± 0.6 |  |
| CN1[C@@H]2N=CCN1[C@H]2O | 35.9 ± 0.6 | 75.1 ± 0.7 |  |
| C/N=C/NC/C=N\C=O | -1.4 ± 0.6 | 76.1 ± 0.7 |  |
| C=N/C=N\CCNC=O | -6.0 ± 0.6 | 80.9 ± 0.6 |  |

COC(C)C(C)(C)CN

| product | reaction energy (kcal/mol) | barrier (kcal/mol) | kind |
|---|---|---|---|
| C=O.CCC(C)(C)CN | 10.5 ± 0.6 | 89.8 ± 2.1 | loss of formaldehyde |
| C=N.COC(C)C(C)C | 21.9 ± 0.6 | 101.8 ± 0.7 |  |
| C=C(C)CN.CCOC | 23.5 ± 0.6 | 112.0 ± 0.6 |  |